Calculated reaction energies (electronic energies, gas phase; reactants and products apart; ±0.03 eV)

{
  "reactant": "CCO.C[Si](C)(C)CN=C=S",
  "reactions_ev": [
    {
      "product": "CCO/C(S)=N\\C[Si](C)(C)C",
      "reaction_energy": -0.05,
      "type": "addition"
    },
    {
      "product": "CC(O)SC#N.C[Si](C)(C)C",
      "reaction_energy": -0.07
    }
  ]
}


{
  "reactant": "SCSC(Br)=C(Cl)Cl",
  "reactions_ev": [
    {
      "product": "C=S.S=C(Br)C(Cl)Cl",
      "reaction_energy": 0.96
    },
    {
      "product": "Cl.ClC1=C(Br)SCS1",
      "reaction_energy": -0.22,
      "type": "loss of hydrogen chloride"
    }
  ]
}


{
  "reactant": "C=C/N=C(N)\\C=C(/C)C(=C)C",
  "reactions_ev": [
    {
      "product": "C=C(C)C1(C)C=C(N)N=CC1",
      "reaction_energy": -0.35,
      "type": "ring closure (ring of 6)"
    }
  ]
}